Isomers, calculated energies in kcal/mol (gas phase, no zero-point energy; best shapes found; machine-learned potential, ±0.8 kcal/mol)

CC(=O)CC(N)(C#N)CCF  0
C=C1CC(N)(CCF)C(=N)O1  8
C=C(O)CC(N)(C#N)CCF  12
C[C@@]1(O)C[C@@](C#N)(CCF)N1  12

C[Si](C)(C)OC[C@@H]1C[C@@]1(N)C#N  0
CC(=O)C(N)(C#N)C[Si](C)(C)C  3
C[Si](C)(C)C[C@@](N)(C#N)[C@@H]1CO1  31
C[Si](C)(C)C[C@@]1(N)[C]N[C@@H]2O[C@@H]21  70
C[Si](C)(C)CC([NH3+])(C#N)[C-]1CO1  98